Calculated barriers (gas phase, electronic energies; closed-shell steps only; from a machine-learned potential)

C=C(NN)C(C)(C)C(C)F
* C/C(=[NH+]\[NH-])C(C)(C)C(C)F, Ea = 179 ± 3 kJ/mol  ([1,4] hydrogen shift)
* C/C(=N/N)C(C)(C)C(C)F, Ea = 249 ± 3 kJ/mol  ([1,3] hydrogen shift)
* C=C=NN.CC(C)C(C)F, Ea = 453 ± 3 kJ/mol
* C=[C-]N[NH2+]C(C)(C)C(C)F, Ea = 486 ± 3 kJ/mol  ([1,3] shift of a group)

---

C[C@H]1C(=O)[C@@](C)(O)O[SiH2]N1C
* CC(=O)C(=O)C(C)N(C)[SiH2]O, Ea = 205 ± 3 kJ/mol
* C.CC1C(=O)C(=O)O[SiH2]N1C, Ea = 378 ± 3 kJ/mol  (loss of methane)

---

C[C@H]1O[C@]1(O)CO
* CC(O)C(=O)CO, Ea = 163 ± 1 kJ/mol
* C[C@@H](O)[C@@]1(O)CO1, Ea = 188 ± 1 kJ/mol
* CC(=O)C(O)CO, Ea = 213 ± 1 kJ/mol
* CC(O)/C(O)=C/O, Ea = 228 ± 1 kJ/mol
* CC(O)/C(O)=C\O, Ea = 256 ± 1 kJ/mol
* C=CC(O)(O)CO, Ea = 259 ± 1 kJ/mol

---

CC1=[NH+]CC(=N)O1
* C/C(O)=[NH+]/CC#N, Ea = 168 ± 2 kJ/mol
* Cc1[nH+]cc(N)o1, Ea = 312 ± 2 kJ/mol  ([1,3] hydrogen shift)
* C=C(O)NCC#[NH+], Ea = 370 ± 2 kJ/mol
* C=C1NCC(=[NH2+])O1, Ea = 438 ± 2 kJ/mol  ([1,5] hydrogen shift)
* CC1=NCC(=[NH2+])O1, Ea = 455 ± 2 kJ/mol  ([1,4] hydrogen shift)
* C/C(O)=N/CC#[NH+], Ea = 456 ± 2 kJ/mol

---

C=C(C)/C(F)=C(/C)NC=O
* CC(C)=C(F)/C(C)=N/C=O, Ea = 135 ± 3 kJ/mol  ([1,5] hydrogen shift)
* CC(=N)/C(F)=C(/C)CC=O, Ea = 145 ± 3 kJ/mol  ([1,5] shift of a group)
* C=C1COCNC(C)=C1F, Ea = 276 ± 3 kJ/mol
* C=C(C)C(F)/C(C)=N/C=O, Ea = 296 ± 3 kJ/mol  ([1,3] hydrogen shift)
* CC1=C(F)C(C)(CC=O)N1, Ea = 298 ± 3 kJ/mol
* C=C(C)[C@]1(F)C(=C)N[C@H]1O, Ea = 319 ± 3 kJ/mol
* C=C(C)C1(F)OCN=C1C, Ea = 355 ± 3 kJ/mol
* C=C(C)C1(F)OCNC1=C, Ea = 380 ± 9 kJ/mol

---

C/N=N/C(C)SC
* C/C=N/NC.C=S, Ea = 155 ± 2 kJ/mol
* C=NNC(C)SC, Ea = 276 ± 2 kJ/mol  ([1,3] hydrogen shift)
* CN/N=C(/C)SC, Ea = 283 ± 2 kJ/mol  ([1,3] hydrogen shift)

---

CC#C/C(NCO)=C(\O)Br
* CC=C=C(NCO)C(=O)Br, Ea = 150 ± 3 kJ/mol  ([1,5] hydrogen shift)
* C=O.CC#C/C(N)=C(\O)Br, Ea = 204 ± 3 kJ/mol  (loss of formaldehyde)
* C=O.CC#CC(=N)C(O)Br, Ea = 204 ± 3 kJ/mol  (loss of formaldehyde)
* Br.CC#CC(=C=O)NCO, Ea = 230 ± 3 kJ/mol  (loss of hydrogen bromide)
* C/C=C1/OCN/C1=C(/O)Br, Ea = 284 ± 3 kJ/mol
* CC#CC(=C\O)/[NH+]=C\O.[Br-], Ea = 293 ± 3 kJ/mol  (loss of bromide)
* CC=C=C1NCOC1(O)Br, Ea = 331 ± 3 kJ/mol

---

CC(F)C/C=C/N
* C=CC/C=C/N.F, Ea = 252 ± 2 kJ/mol  (loss of hydrogen fluoride)
* C/C=C\C=C\N.F, Ea = 253 ± 2 kJ/mol  (loss of hydrogen fluoride)
* CC(F)CCC=N, Ea = 277 ± 2 kJ/mol  ([1,3] hydrogen shift)
* C=CCN.C=CF, Ea = 291 ± 2 kJ/mol
* CC(F)C/[C-]=C/[NH3+], Ea = 304 ± 2 kJ/mol  ([1,3] hydrogen shift)
* CC(/C=C/N)CF, Ea = 311 ± 2 kJ/mol

---

NCC(S)C=C=NN
* NC[C@H]1S[C@H]1/C=N/N, Ea = 138 ± 2 kJ/mol
* NCC([S-])C=C=[NH+]N, Ea = 176 ± 3 kJ/mol  ([1,5] hydrogen shift)
* C=N.N/N=C\C=C\S, Ea = 219 ± 2 kJ/mol
* C=N.N/N=C/C=C/S, Ea = 224 ± 2 kJ/mol
* NN=C=C[C@H]1S[C@@H]1N.[H][H], Ea = 295 ± 2 kJ/mol  (loss of hydrogen)
* CN.NN=C=CC=S, Ea = 425 ± 3 kJ/mol  (loss of methylamine)

---

C[C@H]1C[SiH2][C@@](C)(CN)C(=S)C1
* C=N.CC1=C(S)CC(C)C[SiH2]1, Ea = 147 ± 3 kJ/mol
* C[C@H]1C[SiH2][C@@]2(C)CN[C@@]2(S)C1, Ea = 176 ± 3 kJ/mol
* C=C(CN)C(=S)CC(C)C[SiH3], Ea = 310 ± 3 kJ/mol
* CC(C)C[SiH2]C1(C)CNC1=S, Ea = 385 ± 3 kJ/mol
* C=N.C[C@H]1C[SiH2][C@H](C)C(=S)C1, Ea = 432 ± 3 kJ/mol

---

F/C=C1/NC1N=S
* F/C=C1\C=NSN1, Ea = 63 ± 9 kJ/mol  ([1,3] shift of a group)
* N=C1C=NSC1F, Ea = 71 ± 9 kJ/mol  ([3,3] sigmatropic shift)
* FC=C=[NH+]/C=N\[S-], Ea = 130 ± 9 kJ/mol  (ring opening)

---

C=C(C#CCBr)CF
* C=C=C(Br)C(=C)CF, Ea = 220 ± 9 kJ/mol  ([1,3] shift of a group)
* C=C=C=C(CF)CBr, Ea = 227 ± 3 kJ/mol  ([1,5] shift of a group)
* CC(=C=C=CBr)CF, Ea = 292 ± 2 kJ/mol  ([1,5] hydrogen shift)
* F[C@H]1C[C@H]1C#CCBr, Ea = 362 ± 9 kJ/mol